Calculated reaction energies (electronic energies, gas phase; relative to the pair in contact; products in contact; closed-shell steps only)

Reactant: CC(=N)B(O)O.[Cl-]
Product: CC(=N)[B-](O)(O)Cl
Reaction energy: +6.3 ± 0.5 kcal/mol


Reactant: CC=N.[Cl-]
Product: CC#N.[Cl-].[H][H]
Reaction energy: +18.2 ± 0.3 kcal/mol

Reactant: CC=N.[Cl-]
Product: C=C=N.[Cl-].[H][H]
Reaction energy: +43.6 ± 0.3 kcal/mol


Reactant: CC(=N)F.[Cl-]
Product: CC#N.F.[Cl-]
Reaction energy: -23.0 ± 0.4 kcal/mol

Reactant: CC(=N)F.[Cl-]
Product: CCl.N=[C-]F
Reaction energy: +62.1 ± 0.3 kcal/mol


Reactant: CC(=N)OC(C)=O.[Cl-]
Product: CC#N.CC(=O)[O-].Cl
Reaction energy: +6.9 ± 0.6 kcal/mol

Reactant: CC(=N)OC(C)=O.[Cl-]
Product: CC(=N)Cl.CC(=O)[O-]
Reaction energy: +10.9 ± 0.6 kcal/mol

Reactant: CC(=N)OC(C)=O.[Cl-]
Product: CC(=O)O[C-]=N.CCl
Reaction energy: +64.0 ± 0.6 kcal/mol


Reactant: N=CCOC(F)(F)F.[Cl-]
Product: N=CCCl.[O-]C(F)(F)F
Reaction energy: -3.0 ± 0.6 kcal/mol

Reactant: N=CCOC(F)(F)F.[Cl-]
Product: C=CNCl.[O-]C(F)(F)F
Reaction energy: +33.2 ± 0.6 kcal/mol

Reactant: N=CCOC(F)(F)F.[Cl-]
Product: C=C=N.OC(F)(F)F.[Cl-]
Reaction energy: -9.4 ± 0.6 kcal/mol

Reactant: N=CCOC(F)(F)F.[Cl-]
Product: N=CCOC(F)(F)Cl.[F-]
Reaction energy: +39.7 ± 0.6 kcal/mol


Reactant: COCC=N.[Cl-]
Product: CCl.N=CC[O-]
Reaction energy: +27.9 ± 0.4 kcal/mol

Reactant: COCC=N.[Cl-]
Product: C[O-].N=CCCl
Reaction energy: +33.8 ± 0.4 kcal/mol

Reactant: COCC=N.[Cl-]
Product: CNCC=O.[Cl-]
Reaction energy: -13.1 ± 0.4 kcal/mol

Reactant: COCC=N.[Cl-]
Product: C=O.CC=N.[Cl-]
Reaction energy: +5.2 ± 0.5 kcal/mol

Reactant: COCC=N.[Cl-]
Product: COCCl.[CH-]=N
Reaction energy: +72.3 ± 0.5 kcal/mol


Reactant: CC(=N)CCl.[C-]#N
Product: CC(=N)CC#N.[Cl-]
Reaction energy: -38.2 ± 0.5 kcal/mol

Reactant: CC(=N)CCl.[C-]#N
Product: C#N.C/C([NH-])=C\Cl
Reaction energy: +15.7 ± 0.5 kcal/mol

Reactant: CC(=N)CCl.[C-]#N
Product: C=C(N)CCl.[C-]#N
Reaction energy: +2.4 ± 0.5 kcal/mol

Reactant: CC(=N)CCl.[C-]#N
Product: C=C(C)NC#N.[Cl-]
Reaction energy: -17.4 ± 0.5 kcal/mol


Reactant: N=CCC1CO1.[C-]#N
Product: N#CCC([O-])CC=N
Reaction energy: -25.5 ± 0.6 kcal/mol

Reactant: N=CCC1CO1.[C-]#N
Product: N#CC(C[O-])CC=N
Reaction energy: -19.8 ± 0.6 kcal/mol